Isomers, calculated energies in kcal/mol (electronic energies, gas phase; best shapes found; from a machine-learned potential, ±0.8 kcal/mol)

CC(=O)c1nc(C)sc1C  0
CC#CC1(C)ON=C(C)S1  80
CC1=C=C(C)SC(C)=NO1  102
CC#CC1(C)ON1C(C)=S  106

C=C1OCC(O[Si](C)(C)C)O1  0
C[Si](C)(C)CC(=O)OCC=O  6
C[Si](C)(C)CC(=O)O/C=C/O  16
C[Si](C)(C)/C=C1/OCC(O)O1  22
C[Si](C)(C)CC1(O)OC=CO1  23